Computed reactions and their energies (gas phase, electronic energies; products apart; ±0.7 kcal/mol)

**COCOC1(S)C=CCN1**

| product | reaction energy (kcal/mol) | kind |
|---|---|---|
| COCOC1([S-])C=CC[NH2+]1 | +8 | [1,3] hydrogen shift |
| COCOC1=NCC=C1.S | 0 | loss of hydrogen sulfide |
| COCO.S=C1C=CCN1 | -8 |  |
| COC=O.SC1=CCCN1 | -11 |  |
| COCO.SC1=NCC=C1 | +2 |  |
| COCO.Sc1ccc[nH]1 | -10 |  |
| C=O.COC1C=C(S)NC1 | +16 | loss of formaldehyde |